Calculated reactions, lowest barriers found (electronic energies, gas phase; products apart; closed-shell steps only; machine-learned potential)

# C=C(NO)C(F)(Br)CC
  CCC(F)(Br)/C(C)=[NH+]/[O-]   energy change -3.8 ± 0.6 kcal/mol, Ea = 32.4 ± 0.7 kcal/mol  ([1,4] hydrogen shift)
  CC/C(F)=C(\CBr)NO   energy change 4.2 ± 0.6 kcal/mol, Ea = 47.7 ± 2.1 kcal/mol  ([1,3] shift of a group)
  Br.C=C(NO)/C(F)=C\C   energy change 21.8 ± 0.7 kcal/mol, Ea = 51.7 ± 0.6 kcal/mol  (loss of hydrogen bromide)
  CCC(F)(Br)/C(C)=N\O   energy change -10.7 ± 0.6 kcal/mol, Ea = 57.1 ± 0.6 kcal/mol  ([1,3] hydrogen shift)
  C/C(NO)=C(\F)Br.C=C   energy change 33.6 ± 0.6 kcal/mol, Ea = 63.9 ± 0.6 kcal/mol  (loss of ethylene)
  C=C(NO)/C(Br)=C\C.F   energy change 15.2 ± 0.6 kcal/mol, Ea = 66.3 ± 0.6 kcal/mol  (loss of hydrogen fluoride)
  CC[C@](F)(Br)[C@@]1(C)NO1   energy change 2.5 ± 0.6 kcal/mol, Ea = 70.9 ± 0.6 kcal/mol
  [CH-]=C([NH2+]O)C(F)(Br)CC   energy change 69.1 ± 0.6 kcal/mol, Ea = 74.6 ± 0.7 kcal/mol  ([1,3] hydrogen shift)
  C=C=NO.CCC(F)Br   energy change 30.0 ± 0.6 kcal/mol, Ea = 103.9 ± 0.6 kcal/mol

# C=C1NNCOC1(C)O
  C=C(NNCO)C(C)=O   energy change -0.5 ± 0.6 kcal/mol, Ea = 46.3 ± 0.6 kcal/mol
  CC(=N)C(C)(O)OC=N   energy change -27.9 ± 0.7 kcal/mol, Ea = 49.1 ± 0.8 kcal/mol
  C=NNC(=C)C(C)(O)O   energy change 2.0 ± 0.6 kcal/mol, Ea = 59.7 ± 0.6 kcal/mol
  C=C(O)C(=C)NNCO   energy change 13.4 ± 0.6 kcal/mol, Ea = 74.8 ± 0.6 kcal/mol
  C[C@]1(O)OCN2N[C@@]21C   energy change -0.9 ± 0.6 kcal/mol, Ea = 76.8 ± 0.6 kcal/mol

# CCC(C)(CF)SCN
  C=N.CCC(C)(S)CF   energy change 21.1 ± 0.6 kcal/mol, Ea = 47.7 ± 0.6 kcal/mol
  C=C(CC)CF.NCS   energy change 23.1 ± 0.6 kcal/mol, Ea = 73.8 ± 0.6 kcal/mol
  C/C=C(/C)SCN.CF   energy change 22.4 ± 0.6 kcal/mol, Ea = 89.9 ± 2.1 kcal/mol  (loss of fluoromethane)

# CCC(O)OC(C)C
  CC(C)O.CCC=O   energy change 13.6 ± 0.3 kcal/mol, Ea = 44.9 ± 0.3 kcal/mol
  C=CC.CCC(O)O   energy change 18.4 ± 0.3 kcal/mol, Ea = 71.4 ± 0.3 kcal/mol  (loss of propene)
  CC.CC(C)OC=O   energy change 0.5 ± 0.3 kcal/mol, Ea = 90.5 ± 0.3 kcal/mol  (loss of ethane)
  CC(O)C=O.CCC   energy change 13.8 ± 0.3 kcal/mol, Ea = 99.4 ± 2.0 kcal/mol

# C[C@H](F)[C@@H](S)NO
  C[C@H](F)[C@@H]([S-])[NH2+]O   energy change 14.2 ± 0.5 kcal/mol, Ea = 32.7 ± 0.5 kcal/mol  ([1,3] hydrogen shift)
  CC(F)C(=N)S.O   energy change -28.9 ± 0.5 kcal/mol, Ea = 61.3 ± 0.5 kcal/mol  (loss of water)
  CC(F)CS.N=O   energy change 29.6 ± 0.5 kcal/mol, Ea = 106.0 ± 0.6 kcal/mol

# O=C(S)CCC1(O)CS1
  O=C(S)CCC(=O)CS   energy change -7.9 ± 0.6 kcal/mol, Ea = 30.9 ± 0.6 kcal/mol
  OC(=S)CCC1(O)CS1   energy change 3.7 ± 0.6 kcal/mol, Ea = 33.4 ± 0.6 kcal/mol  ([1,3] hydrogen shift)
  O[C@]1(S)CC[C@@]2(CS2)O1   energy change 6.5 ± 0.6 kcal/mol, Ea = 46.2 ± 0.6 kcal/mol
  [CH2-]/[S+]=C(\O)CCC(=O)S   energy change 38.4 ± 0.6 kcal/mol, Ea = 57.9 ± 2.1 kcal/mol  (ring opening)
  CSC(=O)CCC(=O)S   energy change -15.8 ± 0.6 kcal/mol, Ea = 59.5 ± 2.1 kcal/mol
  O/C(S)=C/CC1(O)CS1   energy change 19.3 ± 0.6 kcal/mol, Ea = 73.5 ± 0.7 kcal/mol  ([1,3] hydrogen shift)